Calculated relative energies of isomers, kcal/mol (electronic energies, gas phase; best shapes found; machine-learned potential, ±0.7 kcal/mol)

isomer,energy
NC[C@@]12C[C@@H](O[SiH2]1)O[C@@H]2Cl,0.0
NC[C@@H]1C[C@H]2O[SiH2][C@]1(Cl)O2,6.5
NCC(/C=C\O[SiH3])C(=O)Cl,15.6
NCC(/C=C/O[SiH3])C(=O)Cl,17.5
NCC1=C(Cl)OC(O[SiH3])C1,18.4
NC/C(=C/CO[SiH3])C(=O)Cl,19.1

isomer,energy
[C-]#[N+][C@@H]1SC[C@@H](CC)C1=O,0.0
CC[C@@H]1CS[C@H]2N=C2C1=O,22.8
C=C(CC)C(=O)C1=NC1S,31.3
CCC(=C=O)CSC1C=N1,41.0
CCC1CSN2C=C2C1=O,57.9

isomer,energy
CC(=S)CCC(=O)CN,0.0
CC1(S)CC=C(CN)O1,2.7
CC(S)/C=C\C(=O)CN,4.7
CC(=S)C/C=C(\O)CN,7.0
C/C=C(/CN)OC(C)=S,10.2

isomer,energy
O=CCOC(Cl)SC(=O)O,0.0
O=COC(O)COC(=S)Cl,2.5
O=C1O[C@@H](O)CO[C@H](Cl)S1,3.0

isomer,energy
C/C=C1\C(=O)\C1=C(\C)Cl,0.0
C[C@@H]1C(=C=C=O)[C@@]1(C)Cl,2.3
C[C@@H]1C2=C(C2=O)[C@@]1(C)Cl,34.2

isomer,energy
BrC/C=C/c1ccccc1,0.0
Br/C=C/Cc1ccccc1,4.6
BrC1=CCC2=CCC=CC12,22.0
Br/C=C/C=C1/C=CC=CC1,29.5
Br/C=C/CC1=C=CC=CC1,80.6

isomer,energy
C[C@@H]1C(CCl)=NCS[C@@H]1C,0.0
CCC(C)/C(CCl)=N\C=S,14.6
C=N[C@@H](CCl)[C@@H](C)C(C)=S,19.1

isomer,energy
C=CC#CC/C(C)=N/C(N)=O,0.0
C=CC#CCC(=C)/N=C(/N)O,13.8
C=C=NC(N)(O)C(=C=C)C=C,39.5

isomer,energy
C[C@@](F)(CC=O)[C@H](S)CCBr,0.0
C[C@@]1(F)[C@@H](CO)S[C@@H]1CCBr,2.7
C[C@@](F)(/C=C\O)[C@H](S)CCBr,4.3

isomer,energy
C=C1C[C@@]2(C)S[C@H]2S1,0.0
S=C1CC/C(=C/S)C1,3.7
S=C1CC/C(=C\S)C1,4.0
C=C1CC(=C)C(S)S1,7.4
C=C(C=S)CC(C)=S,15.6
C=C(S)CC(=C)C=S,20.2
S=C1CC2(C1)CC2S,33.5